Calculated reaction path (gas phase, no zero-point energy; ±0.5 kcal/mol)

C#CN(O)C(=O)CBr → C#C/[N+]([O-])=C(/O)CBr ([1,4] hydrogen shift)

Start (Å)
C -0.30 0.88 2.32
C 0.16 0.24 1.42
N 0.65 -0.48 0.40
O 1.79 -1.24 0.67
C 0.23 -0.49 -0.90
O 0.82 -1.18 -1.71
C -0.97 0.36 -1.22
Br -0.38 2.17 -1.57
H -0.70 1.46 3.12
H 1.97 -1.60 -0.22
H -1.42 -0.01 -2.13
H -1.68 0.41 -0.40

Saddle point (Å), 15.7 kcal/mol above the start
C -0.38 0.70 2.49
C 0.10 0.15 1.54
N 0.66 -0.48 0.48
O 1.75 -1.25 0.62
C 0.26 -0.39 -0.79
O 1.02 -1.07 -1.57
C -0.89 0.41 -1.23
Br -0.28 2.16 -1.83
H -0.81 1.19 3.33
H 1.69 -1.42 -0.75
H -1.37 -0.06 -2.08
H -1.59 0.59 -0.42

Product (Å), 14.6 kcal/mol from the start
C -0.44 0.72 2.46
C 0.07 0.15 1.54
N 0.69 -0.50 0.51
O 1.75 -1.24 0.74
C 0.28 -0.40 -0.74
O 1.02 -1.07 -1.60
C -0.86 0.41 -1.19
Br -0.26 2.16 -1.79
H -0.89 1.22 3.28
H 1.71 -1.46 -0.99
H -1.34 -0.06 -2.04
H -1.56 0.58 -0.39

Changing bonds at start, saddle and product (Å; atoms numbered as listed): O4–H10 0.98, 1.39, 1.74; O6–H10 1.93, 1.12, 1.00


CC(=C=CBr)CO → C=O.CC#CCBr (loss of formaldehyde)

Start (Å)
C 0.44 -1.62 -0.78
C -0.03 -0.30 -0.25
C 0.79 0.66 0.09
C 1.57 1.63 0.47
Br 2.21 1.77 2.25
C -1.52 -0.13 -0.11
O -1.94 1.16 0.26
H 0.04 -2.44 -0.17
H 1.52 -1.69 -0.79
H 0.07 -1.77 -1.80
H 1.92 2.43 -0.17
H -1.88 -0.88 0.60
H -2.00 -0.35 -1.07
H -1.39 1.45 0.99

Saddle point (Å), 43.9 kcal/mol above the start
C 0.65 -1.55 -1.15
C 0.41 -0.47 -0.18
C 0.88 0.28 0.70
C 0.60 1.30 1.60
Br 1.29 3.05 1.17
C -1.42 0.08 -0.21
O -1.74 0.97 0.65
H 0.03 -2.42 -0.91
H 1.69 -1.86 -1.14
H 0.39 -1.22 -2.15
H 0.72 1.11 2.66
H -1.38 0.38 -1.26
H -1.78 -0.94 -0.04
H -0.62 1.30 1.31

Product (Å), 14.9 kcal/mol from the start
C 1.11 -1.66 -1.15
C 0.90 -0.61 -0.16
C 0.73 0.26 0.66
C 0.52 1.31 1.63
Br 1.43 2.96 1.11
C -2.22 0.23 -0.30
O -2.54 1.02 0.55
H 0.50 -2.53 -0.93
H 2.16 -1.97 -1.16
H 0.86 -1.30 -2.15
H 0.93 1.05 2.61
H -1.87 0.55 -1.29
H -2.25 -0.85 -0.11
H -0.53 1.56 1.72

Bond lengths, start to saddle to product (Å; atoms in order): C2–C6 1.51, 1.91, 3.23; O7–H14 0.96, 1.34, 2.39; C4–H14 3.01, 1.26, 1.09